Calculated relative energies of isomers, eV (gas phase, electronic energies; best shapes found; ±0.02 eV)

isomer,energy
BrCC1CCCN=N1,0.00
C=N/N=C(\CC)CBr,0.18
CC/C=N\N=C\CBr,0.21

---

isomer,energy
N=C1OCCC1(F)Cl,0.00
FC1(Cl)C=NOCC1,1.56
C=CC(F)(Cl)CN=O,2.66